Computed reactions, easiest found (gas phase, electronic energies; reactants and products apart; ±0.8 kcal/mol)

# C=C(N)C(=O)F.OCCC(F)Cl
→ C=C(N)C(=O)OCCC(F)Cl.F: activation energy 35 kcal/mol; ΔE -8 kcal/mol
→ C=C(N)[C@](O)(F)OCC[C@@H](F)Cl: activation energy 42 kcal/mol; ΔE -4 kcal/mol
→ CC(=[NH2+])[C@]([O-])(F)OCC[C@@H](F)Cl: activation energy 42 kcal/mol; ΔE +7 kcal/mol
→ N[C@H](COCC[C@@H](F)Cl)C(=O)F: activation energy 50 kcal/mol; ΔE -9 kcal/mol
→ N[C@H](COCC[C@H](F)Cl)C(=O)F: activation energy 53 kcal/mol; ΔE -7 kcal/mol
→ N/C(C[C@H](CO)[C@H](F)Cl)=C(/O)F: activation energy 69 kcal/mol; ΔE +2 kcal/mol
→ N/C(CC(F)(Cl)CCO)=C(/O)F: activation energy 72 kcal/mol; ΔE +1 kcal/mol
→ N/C(C[C@H](O)C[C@H](F)Cl)=C(/O)F: activation energy 72 kcal/mol; ΔE +1 kcal/mol